Isomers by computed energy, kcal/mol (gas phase, no zero-point energy; best shapes found; from a machine-learned potential)

CCO/C=C\C(O)[SiH3] < CCO[C@H]1C[C@H]([SiH3])O1 < CCOC(O)CC=[SiH2]
0.0, 2.7 ± 0.6, 8.3 ± 0.6

NC(=C\Br)/N=C1/C=CC1=O < N=C1N=C2CC=C(O2)C1Br < N=C1N[C@@]23C=C[C@@]2(O3)[C@H]1Br < NC1=N[C@]23C=C[C@@]2(O3)[C@H]1Br
0.0, 35.3 ± 0.8, 35.8 ± 0.7, 35.9 ± 0.7

CSC(=S)C(C)(O)CCl < [CH2-][S+]1SC1C(C)(O)CCl < C[SH]1=[O+]C(C)(CCl)C=1[S-]
0.0, 38.7 ± 0.7, 61.3 ± 0.7

C/C=C1/S[C@@H]1[C@@H](S)CC < CC#C[C@H](S)[C@@H](S)CC < CCC1SC(C)[C-]2[SH+]C21
0.0, 8.2 ± 0.6, 29.6 ± 0.6

C=C(F)C(C)=O < O=CC1(F)CC1 < CCC(F)=C=O < OC1=C(F)CC1
0.0, 13.4 ± 0.4, 19.8 ± 0.4, 20.0 ± 0.4

COC1CNSNOC1 < COC(/C=N/S)CON < C=NSC(CON)OC < COC(CN=S)CON < C/[O+]=C(/CN[S-])CON
0.0, 7.1 ± 2.1, 8.7 ± 2.1, 23.7 ± 2.1, 38.0 ± 2.1